Calculated barriers (gas phase, electronic energies; machine-learned potential)

product, barrier (kJ/mol)

**CC=C=C(Cl)ON(C)C**
C/C=C/C(=O)Cl.C=NC	85 ± 3
C=CC#CON(C)C.Cl	205 ± 3

* * *

**C#C[C@@]1(C=O)CC[C@@H]1C**
C#C/C(=C/O)CCC=C	161 ± 2
C#C/C(=C/O)C/C=C/C	208 ± 8
C[C@H]1CC[C@@H]2OC=C=C21	237 ± 2
C=C=C(C=O)CCC=C	237 ± 2

* * *

**CO[C@@H](Br)[C@H](C)C(=O)F**
Br.CO/C=C(/C)C(=O)F	170 ± 3
COC(Br)C(C)=C=O.F	262 ± 3
C/C(=C\Br)C(=O)F.CO	273 ± 3
CBr.CC(C=O)C(=O)F	298 ± 3
CO[C@H](C(=O)F)[C@@H](C)Br	301 ± 3
COC(Br)/C(C)=C(\O)F	328 ± 3

* * *

**C#C[C@@](CC)(CO)[C@H](C)S**
C=C=C(CC)C(C)S.C=O	190 ± 3
C=C.C=C=C(CO)C(C)S	241 ± 3
C#CC(C=C)(CC)CO.S	307 ± 3
C#C[C@H](CC)[C@H](C)S.C=O	400 ± 3
C=C1[C@H](C)[C@]1(CO)[C@H](C)S	435 ± 3